Ring closure (ring of 6), calculated reaction energy (gas phase, electronic energies; closed-shell steps only; ±0.7 kcal/mol)

(reaction energy; kcal/mol)
C/C=C\C=C(/C=O)CS → CC1C=CC(CS)=CO1: -2.5
C#CC(C#C)=NC(C)N → C#CC1=C=C[NH2+]C(C)[N-]1: 30.4
C=C=C=C(C#N)C(Br)=C=O → N#CC1=C(Br)C(=O)CC#C1: 5.2
C#CC1=C(N)C=CCO1 → NC1=CC2C=C=C1OC2: 46.2